Calculated barriers (electronic energies, gas phase; relative to separate molecules; closed-shell steps only; machine-learned potential)

reaction, barrier (kJ/mol)
CC(=O)CSC1(O)CC1 >> CC(=O)CS.O=C1CC1  258 ± 3
CC(=O)CSC1(O)CC1 >> CCC(=O)SCC(C)=O  269 ± 9
CC(=O)CSC1(O)CC1 >> C/C(O)=C\SC1(O)CC1  296 ± 3
CC(=O)CSC1(O)CC1 >> C=C(O)CSC1(O)CC1  299 ± 3
CC(=O)CSC1(O)CC1 >> C=CC(O)SCC(C)=O  300 ± 3
CC(=O)CSC1(O)CC1 >> C.O=C1CSC2(CC2)O1  316 ± 3
CC(=O)CSC1(O)CC1 >> CC(=O)CSC1=CC1.O  354 ± 3
CC(=O)CSC1(O)CC1 >> CC(=O)CS.OC1=CC1  356 ± 3
CC(C)C1(C)NC(C)(C)S1 >> C/C(=[NH+]/C(C)(C)[S-])C(C)C  131 ± 3
CC(C)C1(C)NC(C)(C)S1 >> CC(C)=[NH+]C(C)([S-])C(C)C  138 ± 3
CC(C)C1(C)NC(C)(C)S1 >> C=C(N)C(C)C.CC(C)=S  292 ± 3
CC(C)C1(C)NC(C)(C)S1 >> CC1SC(C)(C)NC1(C)C  309 ± 3
C#CS/C=C/C.CC1C=CC=N1 >> C=C(S/C=C/C)C1C=CC(C)=N1  113 ± 4
C#CS/C=C/C.CC1C=CC=N1 >> C/C=C/S/C=C/C1C=CC(C)=N1  120 ± 4
C#CS/C=C/C.CC1C=CC=N1 >> C=C(S/C=C/C)C1C=NC(C)=C1  121 ± 4
C#CS/C=C/C.CC1C=CC=N1 >> C/C=C/SC1=CN2C=C[C@@H]1[C@@H]2C  123 ± 4
C#CS/C=C/C.CC1C=CC=N1 >> C/C=C/S/C=C/C1C=NC(C)=C1  129 ± 4
C#CS/C=C/C.CC1C=CC=N1 >> C#CS[C@@H](C=C)[C@@H]1C=C[C@@H](C)N1  140 ± 4